[R]C=CC=C with phosphaethene ([4+2] cycloaddition): calculated barriers for 5 substituents R (gas phase, no zero-point energy; relative to separate molecules; lowest routes found; from a machine-learned potential, ±0.6 kcal/mol)

R = cyanomethyl: C=C/C=C/CC#N.C=P → N#CCC1C=CCPC1

barrier, kcal/mol
C=C/C=C/CC(C)=O.C=P → CC(=O)CC1C=CCPC1: 9.3
C=C/C=C/C(=C)C.C=P → C=C(C)C1C=CCPC1: 9.6
C#C/C=C/C=C.C=P → C#CC1C=CCPC1: 9.6
C=C/C=C/CC.C=P → CCC1C=CCPC1: 10.1
C=C/C=C/CC#N.C=P → N#CCC1C=CCPC1: 10.5